Calculated reactions, lowest barriers found (gas phase, electronic energies; products apart; machine-learned potential)

reaction, barrier, reaction energy (kJ/mol)
CO[SiH2]C#CC(C)(OC)OC>>C=O.CO[SiH2]C=C=C(C)OC,216 ± 3,76 ± 3
CO[SiH2]C#CC(C)(OC)OC>>C#C[SiH2]OC.C=C(OC)OC,271 ± 3,105 ± 3
CO[SiH2]C#CC(C)(OC)OC>>C=C(C#C[SiH2]OC)OC.CO,272 ± 3,82 ± 3
CO[SiH2]C#CC(C)(OC)OC>>CO[SiH2]C1=CCOC1(C)OC,295 ± 3,-124 ± 3
C=C(N)OC/C=C(/C)CP>>C=CC(C)(CP)CC(N)=O,115 ± 3,-121 ± 3
C=C(N)OC/C=C(/C)CP>>C=C(N)OCCC1(C)CP1,243 ± 9,-12 ± 3
C=C(N)OC/C=C(/C)CP>>C/C(=C/CO)CP.C=C=N,254 ± 3,111 ± 3
CC(Br)C1=C(P)C(=O)C1>>C=C(C(P)=C=O)C(C)Br,119 ± 3,-4 ± 3
CC(Br)C1=C(P)C(=O)C1>>Br.C/C=C1/CC(=O)C1=P,163 ± 3,79 ± 3
CC(Br)C1=C(P)C(=O)C1>>C[C@@H](Br)C1=C(P)[C@H]1C=O,366 ± 9,116 ± 3
CC(Br)C1=C(P)C(=O)C1>>C=CC1(Br)CC(O)=C1P,392 ± 3,54 ± 3
CC(Br)C1=C(P)C(=O)C1>>CC(Br)C1=C(P)C(O)=C1,397 ± 3,189 ± 3